Addition: 10 computed examples (electronic energies, gas phase; relative to separate molecules; closed-shell steps only; from a machine-learned potential)

(barrier, reaction energy; kJ/mol)
- CC(C)=C1BC1.CC(O)C#N → CC(O)/C=N/C(C)(C)C1=CB1: 125 ± 3, -89 ± 3
- CBC.CC(=N)CC#N → CB(C)C(=N)CC(C)=N: 135 ± 3, -56 ± 3
- CP(C)CC=N.P → CP(C)CC(N)P: 154 ± 2, -68 ± 2
- C=P.N=CCC(=O)O → C=PC(N)CC(=O)O: 157 ± 2, -88 ± 2
- CNC.COCC=N → COCC(N)N(C)C: 158 ± 3, -74 ± 2
- C=CC=C.CC(=N)N(C)C → C=CC(C)NC(=C)N(C)C: 187 ± 3, -26 ± 3
- C=CO.COC(C)=N → C=C(NC(C)O)OC: 187 ± 2, -41 ± 2
- C#[N+][O-].CC(=N)Cc1ccccc1 → N=C(C/C=N\O)Cc1ccccc1: 198 ± 4, -139 ± 4
- Br.CC(=N)c1ccc(F)cc1 → CC(=N)C1=C[C@H](Br)[C@@H](F)C=C1: 228 ± 3, 55 ± 3
- CC=N.Cl → CCNCl: 296 ± 8, 55 ± 1